Computed reactions, easiest found (gas phase, electronic energies; products apart; from a machine-learned potential)

Start: C=C(Br)CC(C)(F)OC=O
- C=C(Br)/C=C(/C)F.O=CO: activation energy 49.0 ± 0.7 kcal/mol, energy change +18.3 ± 0.7 kcal/mol
- C=C(F)CC(=C)Br.O=CO: activation energy 50.5 ± 0.7 kcal/mol, energy change +20.1 ± 0.7 kcal/mol
- C=C(Br)/C=C(/C)OC=O.F: activation energy 64.1 ± 0.7 kcal/mol, energy change +18.6 ± 0.7 kcal/mol
- C=C(Br)/C=C(\C)OC=O.F: activation energy 64.6 ± 0.7 kcal/mol, energy change +17.7 ± 0.7 kcal/mol
- C=C(Br)CC(=C)OC=O.F: activation energy 66.5 ± 0.7 kcal/mol, energy change +19.4 ± 0.7 kcal/mol
- Br.C=C=CC(C)(F)OC=O: activation energy 69.7 ± 0.7 kcal/mol, energy change +31.9 ± 0.8 kcal/mol
- C[C@@]1(F)C=C(Br)C[C@H](O)O1: activation energy 76.3 ± 0.7 kcal/mol, energy change -3.4 ± 0.7 kcal/mol


Start: C=C1OCSC(C)CO1
- C=C(C)SCOC(C)=O: activation energy 48.6 ± 0.7 kcal/mol, energy change -19.4 ± 0.6 kcal/mol
- [CH]SC(C)COC(C)=O: activation energy 75.2 ± 2.1 kcal/mol, energy change +26.1 ± 0.6 kcal/mol
- C=C(O/C=C\C)OCS: activation energy 75.7 ± 2.1 kcal/mol, energy change +17.4 ± 0.6 kcal/mol
- C=[O+]C(=C)OCC(C)[S-]: activation energy 75.7 ± 2.1 kcal/mol, energy change +73.0 ± 2.1 kcal/mol
- C=C(OC=S)OCCC: activation energy 78.4 ± 2.1 kcal/mol, energy change +11.0 ± 0.6 kcal/mol
- C[C@@]12C[C@@H](CO1)SCO2: activation energy 85.5 ± 0.6 kcal/mol, energy change -20.7 ± 0.6 kcal/mol


Start: C=CN1C(O)N1[SiH3]
- C/C=N/C(O)N=[SiH2]: activation energy 31.2 ± 0.5 kcal/mol, energy change -19.5 ± 0.5 kcal/mol
- C=CNN([SiH3])C=O: activation energy 32.3 ± 0.5 kcal/mol, energy change -30.6 ± 0.5 kcal/mol
- C/C=N/N([SiH3])C=O: activation energy 33.4 ± 0.5 kcal/mol, energy change -38.5 ± 0.5 kcal/mol
- OC1N=CCN1[SiH3]: activation energy 39.6 ± 2.1 kcal/mol, energy change -48.7 ± 0.5 kcal/mol
- C=CN(C=O)N[SiH3]: activation energy 42.4 ± 0.5 kcal/mol, energy change -29.7 ± 0.5 kcal/mol